Calculated reactions, lowest barriers found (gas phase, electronic energies; closed-shell steps only; ±0.6 kcal/mol)

Start: C=C1N=C(C=O)CC1O
→ C[C@]12N=C(C=O)C[C@H]1O2: Ea = 68.7 kcal/mol; ΔE 8.8 kcal/mol
→ CC1=NC(C=O)=CC1O: Ea = 74.3 kcal/mol; ΔE 2.8 kcal/mol
→ C=C=NC(C=O)CC=O: Ea = 75.6 kcal/mol; ΔE 21.9 kcal/mol
→ C=C/N=C(/C=O)CC=O: Ea = 87.0 kcal/mol; ΔE 12.3 kcal/mol
→ C=C(C=O)/N=C(\C)C=O: Ea = 89.9 kcal/mol; ΔE 7.9 kcal/mol